Calculated reactions (gas phase, no zero-point energy; relative to separate molecules; closed-shell steps only)

reaction, barrier (kcal/mol)
C=C(C)C(C)(N)O -> C=C(C)C(C)=O.N | 39.7 ± 0.5
C=C(C)C(C)(N)O -> C=C(C)C(C)=N.O | 50.2 ± 0.5
C=C(C)C(C)(N)O -> C=C(C)C(=C)N.O | 57.6 ± 0.5
C=C(C)C(C)(N)O -> CC1(C)OC1(C)N | 68.4 ± 0.5
C=C(C)C(C)(N)O -> C=C(C)C([CH2-])([NH3+])O | 70.6 ± 0.5
C=C(C)C(C)(N)O -> C=C(C)C(=C)O.N | 71.0 ± 0.5
C=C(C)C(C)(N)O -> CC1(C)NC1(C)O | 71.6 ± 0.5
C=C(C)C(C)(N)O -> C.C=C(C)C(N)=O | 74.8 ± 0.5
C=C(C)C(C)(N)O -> C=CC.CC(=N)O | 91.7 ± 0.5
C=C(C)C(C)(N)O -> C.C=C(C)C(=N)O | 94.4 ± 0.5
CC(=O)OC(C)(N)O -> CC(=O)O.CC(N)=O | 7.5 ± 0.6
CC(=O)OC(C)(N)O -> CC(=O)OC(C)=O.N | 41.7 ± 0.6
CCOCC(CO)SC -> C=C.CSC(CO)CO | 69.6 ± 0.6
CCOCC(CO)SC -> C=O.CCOCCSC | 93.1 ± 0.6
COC(C)=C=C(O)C(C)=N -> C=O.CC#CC(O)C(C)=N | 56.2 ± 0.7
Nc1ccc(C(N)(O)COC(F)(F)F)cc1 -> N.Nc1ccc(C(=O)COC(F)(F)F)cc1 | 41.4 ± 1.1
N=C1CCBS1.NC1C=C1Br -> N=C1CC[BH-](/C(Br)=C\C=[NH2+])S1 | 13.5 ± 0.8